Computed reactions and barriers (gas phase, electronic energies; reactants and products apart)

CSC(=O)C[C:1]#[C:2]C.[N+](#[CH:3])[O-:4] → CSC(=O)C[c:1]1[c:2](C)[o:4]n[cH:3]1 ([3+2] cycloaddition): formed C1–C3, C2–O4; reaction energy -79.9 ± 0.8 kcal/mol   Ea = 15.7 ± 0.8 kcal/mol

CC#CCC(SC)=[O:1].[O-][N+]#[CH:2] → CC#CC/C(=[S+]/C)[O:1]/[CH:2]=N\[O-] (addition): formed O1–C2; reaction energy +41.4 ± 2.2 kcal/mol   Ea = 43.2 ± 2.1 kcal/mol

CS[C:2]([CH2:1]C#[C:4]C)=[O:3].[N+](#[CH:5])[O-:6] → CS[C:2][OH:3].C[C:4](=C=[CH2:1])[O:6][N+]#[C-:5] (exchange): broken C1–C2, C5–H7; formed O3–H7, C4–O6; reaction energy +72.7 ± 0.8 kcal/mol   Ea = 80.0 ± 0.8 kcal/mol

* * *

C#[N+:2][O-:3].C[S:1]C(=O)Cc1ccc(C(F)(F)F)cc1 → C#[N:2].C[S:1](C(=O)Cc1ccc(C(F)(F)F)cc1)=[O:3] (substitution at oxygen): broken N2–O3; formed S1–O3; reaction energy -24.6 ± 1.3 kcal/mol   Ea = 49.1 ± 1.3 kcal/mol

* * *

C#[N+:2][O-:3].C[S:1]C(=O)CCc1ccccc1 → C#[N:2].C[S:1](C(=O)CCc1ccccc1)=[O:3] (substitution at oxygen): broken N2–O3; formed S1–O3; reaction energy -26.3 ± 1.1 kcal/mol   Ea = 50.5 ± 1.1 kcal/mol